Calculated reactions (gas phase, no zero-point energy; relative to separate molecules; closed-shell steps only; machine-learned potential)

reactant: C[C@:2]12CC[C@H](C1=[CH2:1])[C@@H:3]2[SH:4]
product: C[C:2]1=C([CH3:1])C([CH:3]=[S:4])CC1
bonds: broken C2–C3, S4–H5; formed C1–H5
barrier: 1.34 ± 0.03 eV

reactant: C=C1[C@H]2CC[C@:1]1(C)[C@H:2]2[SH:3]
product: C=C1[C@H]([CH:2]=[S:3])CC[C@H:1]1C
bonds: broken C1–C2, S3–H4; formed C1–H4
barrier: 2.70 ± 0.03 eV

reactant: C=C1[C@H]2CC[C@:1]1([CH3:2])[C@H:3]2S
product: C=C1C([CH2:3]S)CC[C:1]1=[CH2:2]
bonds: broken C1–C3, C2–H4; formed C3–H4
barrier: 3.57 ± 0.03 eV

reactant: CC(O)N=[C:3]=[NH:4].CC1O[CH2:2][CH2:1]1
product: C[C@H](O)/N=[C:3]1/[CH2:2]O[C@@H](C)[CH2:1][NH:4]1
bonds: broken C1–C2; formed C1–N4, C2–C3
barrier: 3.47 ± 0.09 eV

reactant: CP(C)[C:1]1(C)[CH2:2][CH2:3]1
product: CP(C)[CH:1](C)[CH:2]=[CH2:3]
bonds: broken C1–C3, C2–H4; formed C1–H4
barrier: 2.89 ± 0.09 eV

reactant: CP(C)[C:1]1(C)[CH2:2][CH2:3]1
product: CP(C)/[C:1](C)=[CH:3]\[CH3:2]
bonds: broken C1–C2, C3–H4; formed C2–H4
barrier: 3.08 ± 0.02 eV

reactant: CP(C)[C:1]1([CH3:2])C[CH2:3]1
product: CP(C)[C:1](C[CH3:3])=[CH2:2]
bonds: broken C1–C3, C2–H4; formed C3–H4
barrier: 3.28 ± 0.09 eV

reactant: C[P:1](C)C1([CH3:2])CC1
product: C[PH:1]1(C)C2(CC2)[CH2:2]1
bonds: broken C2–H3; formed P1–C2, P1–H3
barrier: 3.42 ± 0.02 eV

reactant: C[P:2]([CH3:1])[C:3]1(C)CC1
product: C[CH:3]1CC1.C[P:2]=[CH2:1]
bonds: broken C1–H4, P2–C3; formed C3–H4
barrier: 4.07 ± 0.02 eV

reactant: C[C@H](F)[C@:1]1([CH3:2])COC[P:3]1C
product: CC(F)[C:1](COC[PH:3]C)=[CH2:2]
bonds: broken C1–P3, C2–H4; formed P3–H4
barrier: 3.04 ± 0.03 eV

reactant: C[C@H:1](F)[C@:2]1(C)COC[P:3]1C
product: C/[C:1](F)=[C:2](/C)COC[PH:3]C
bonds: broken C1–H4, C2–P3; formed P3–H4
barrier: 3.17 ± 0.03 eV

reactant: C[C@H](F)[C@]1(C)CO[CH2:1][P:2]1[CH3:3]
product: C[C@H](F)[C@](C)(CO[CH3:1])[P:2]=[CH2:3]
bonds: broken C1–P2, C3–H4; formed C1–H4
barrier: 3.37 ± 0.09 eV

reactant: C[C@@H](F)[C@]1(C)P(C)[CH2:3][O:2][CH2:1]1
product: C[C@@H](F)[C@](C)(P(C)[CH3:3])[CH:1]=[O:2]
bonds: broken C1–H4, O2–C3; formed C3–H4
barrier: 3.64 ± 0.03 eV

reactant: C[C@H](F)[C@]1(C)[CH2:1][O:2][CH2:3][P:4]1C
product: C[C@H](F)[C@]1(C)[CH2:1][P:4]1C.[O:2]=[CH2:3]
bonds: broken C1–O2, C3–P4; formed C1–P4
barrier: 3.67 ± 0.09 eV